Loss of methane, calculated (gas phase, no zero-point energy; products apart; closed-shell steps only; machine-learned potential)

barrier, reaction energy in kJ/mol
C[Si@@]1(S)CC[C@H]1O → C.OC1CC[Si]1=S: 224 ± 2, 96 ± 2
CN/C(=N/C(C)C)OC → C.CNC(=O)N=C(C)C: 276 ± 3, -67 ± 3
CCOC[SiH](C)O → C.CCOC[SiH]=O: 296 ± 2, 185 ± 2
C[C@@H]1C[C@H](F)CN=N1 → C.FC1C=NN=CC1: 306 ± 2, 63 ± 2
C/C(F)=C(\S)C(C)(S)N(C)Br → C.C/C(F)=C(\S)C(=S)N(C)Br: 335 ± 9, 5 ± 3
CCC(SC)=C(C)C → C.C=C(C)C(=C)SC: 345 ± 2, 75 ± 2
C=CC[C@@](C)(S)[C@H](C)O → C.C=CCC(C)(S)C=O: 368 ± 3, 47 ± 3
CC(S)O[SiH3] → C.[SiH3]OC=S: 371 ± 8, 40 ± 1
C[C@@H](N)[C@](C)(O)P → C.CC(N)C(=O)P: 373 ± 2, 36 ± 2
CCC(C)(O)/C(C)=N/CO → C.CCC(=O)/C(C)=N/CO: 382 ± 3, 43 ± 3
CC[C@@H](C)[C@@](C)(N)OP → C.CCC(C)C(=N)OP: 404 ± 3, 26 ± 3
C=C(BC(C)(N)CO)CC → C.C=C(BC(=N)CO)CC: 455 ± 3, 53 ± 3